Isomers, calculated energies in kcal/mol (gas phase, electronic energies; best shapes found; ±0.8 kcal/mol)

COC(=O)C1C[NH+]=C(C)OC1  0
COC(=O)C1(C)COC(C)=[NH+]1  3
COC(=O)C1(C)C[NH+]1C(C)=O  29
COC1=C(C)[NH+](C(C)=O)CO1  49

C=C=CC1C=NC=CN1  0
C#CCN1C=CNC=C1  13
C#CC[N+]1=CCN=C[CH-]1  27